Computed activation energies (gas phase, no zero-point energy)

# CC(C=C=O)CO

| product | barrier (kJ/mol) | kind |
|---|---|---|
| CC1C=C(O)OC1 | 180 ± 1 |  |
| CC1COC(=O)C1 | 200 ± 1 |  |
| C[C@H]1[C@H](O)[C@@H]1C=O | 232 ± 1 |  |
| CC(C=O)CC=O | 235 ± 2 |  |
| C/C=C/C=O.C=O | 243 ± 1 | loss of formaldehyde |
| C=C(C)C=C=O.O | 302 ± 1 | loss of water |
| C=O.CCC=C=O | 387 ± 1 | loss of formaldehyde |

# CC(=O)[NH2+]C[SiH2]Cl

| product | barrier (kJ/mol) | kind |
|---|---|---|
| C/C(O)=[NH+]\C[SiH2]Cl | 170 ± 2 | [1,3] hydrogen shift |

# C=C1CNCCN1O

| product | barrier (kJ/mol) | kind |
|---|---|---|
| C=C1CNCC[NH+]1[O-] | 200 ± 2 | [1,2] hydrogen shift |
| OCC1=NCCNC1 | 216 ± 2 | [1,3] shift of a group |
| C=CNC/C(C)=N\O | 271 ± 2 |  |
| C=CNC/C(C)=N/O | 280 ± 3 |  |
| CC12CN1CCN2O | 383 ± 2 |  |
| C=C(CNCC)N=O | 451 ± 2 |  |